Loss of hydrogen bromide, calculated (gas phase, no zero-point energy; products apart; closed-shell steps only)

(barrier, reaction energy; kJ/mol)
CC1CC/C1=C(\N)Br | Br.CC1CCC1=C=N | 147 ± 3 | +108 ± 2
C[C@@H](Br)[C@]1(CS)ONC[C@@H]1O | Br.C=C[C@]1(CS)ONC[C@@H]1O | 257 ± 3 | +90 ± 3
C/C(O)=N/C(C)(F)Br | Br.CC(=O)/N=C(/C)F | 41 ± 3 | +37 ± 2
CNCC/C([SiH3])=C(\Cl)CBr | Br.C=C(Cl)/C([SiH3])=C/CNC | 232 ± 3 | +81 ± 3
FC1=NC(F)(Br)PCC1 | Br.FC1=NC(F)=PCC1 | 154 ± 3 | +50 ± 3
CC/C(F)=C(/C)CBr | Br.C=C(C)/C(F)=C\C | 169 ± 2 | +89 ± 2
CC#CC(=O)C(N)(O)Br | Br.CC#CC(=O)C(N)=O | 49 ± 3 | 0 ± 3
C/C=N/C(C)=C(\N)Br | Br.C/C=N/C(C)=C=N | 170 ± 2 | +130 ± 2
CNCC/C([SiH3])=C(\Cl)CBr | Br.C=C(Cl)C(=[SiH2])CCNC | 217 ± 9 | +158 ± 3
CC1(C)C(=S)CCC1CBr | Br.C=C1CCC(=S)C1(C)C | 240 ± 3 | +84 ± 3
FC1=C(OCCCBr)CC1 | Br.C=CCOC1=C(F)CC1 | 256 ± 3 | +97 ± 3
CCC(C)(BCO)CBr | Br.CC/C(C)=C/BCO | 201 ± 4 | +50 ± 3